Addition: 10 computed examples (gas phase, electronic energies; relative to the pair in contact; closed-shell steps only; ±0.8 kcal/mol)

(barrier, reaction energy; kcal/mol)
C=C[O-].CSC(=O)Cc1ccncc1>>C=COC([O-])(Cc1ccncc1)SC  5.5  -2.1
C=C[O-].CSC(=O)CC1CCC1>>C=COC([O-])(CC1CCC1)SC  6.5  +0.6
CSC(=O)Cc1ccc(C)cc1.[C-]#N>>CSC([O-])(C#N)Cc1ccc(C)cc1  7.3  -4.5
CSC(=O)CO.C[S-]>>CSC([O-])(CO)SC  8.7  +3.8
CSC(=O)Cc1ccc(Cl)cc1.[C-]#N>>CSC(=O)CC1(C#N)C=C[C-](Cl)C=C1  31.3  +22.5
CSC(C)=O.[CH2-]C#N>>C#C[N-]C(C)(O)SC  40.3  +20.7
CC#[O+].CSC(=O)CC#N>>CSC(=O)C=C=NC(C)=[OH+]  43.8  +12.0
CSC(=O)CC1CC1.[C-]#N>>CS[C-](CC1CC1)OC#N  60.1  +40.2
C=CCC(=O)SC.[C-]#N>>C=CC[C-](OC#N)SC  60.2  +39.7
CSC(=O)COC(C)=O.O=[N+]=O>>C/[S+]=C(\O)C(OC(C)=O)[N+](=O)[O-]  74.8  -24.6